Loss of acetic acid, calculated barrier and reaction energy (gas phase, electronic energies; products apart; closed-shell steps only; from a machine-learned potential, ±3 kJ/mol)

barrier, reaction energy in kJ/mol
CC(=O)OC(C)(N)C#N | CC(=N)C#N.CC(=O)O | 108 | +49
CC(=O)O[C@@](N)(C#N)C[C@H]1CO1 | CC(=O)O.N#CC(=N)CC1CO1 | 113 | +54
CCCC(N)(C#N)OC(C)=O | CC(=O)O.CCCC(=N)C#N | 115 | +49
CC(=O)O[C@@](N)(C#N)C[C@H]1CO1 | CC(=O)O.N#C/C(N)=C/C1CO1 | 172 | +38
CC(=O)OCC(N)C#N | C=C(N)C#N.CC(=O)O | 208 | +40
COC(=O)C(N)(C#N)CC(=O)O | CC(=O)O.COC(=O)C(=N)C#N | 459 | +86